Ring closure (ring of 5), calculated (gas phase, no zero-point energy)

barrier, reaction energy in kcal/mol
[N-]=[N+]=NC(=O)C1CCCCC1 → C1CCC(c2nnno2)CC1: 23.7 ± 0.8, 12.9 ± 0.8
C=C(SCCl)C(=O)N=C=CCl → [O-]C1=NC(=C\Cl)/C/C1=[S+]/CCl: 22.7 ± 0.8, -2.5 ± 2.1
CS(=O)(=O)[C@@H]1CCC[C@@H](C(=O)N=[N+]=[N-])C1 → CS(=O)(=O)[C@@H]1CCC[C@@H](c2nnno2)C1: 19.0 ± 1.1, 14.0 ± 1.1
C=C/C(=N\S)C(C)OC=O → CC(OC=O)C1=CC[SH]=N1: 36.3 ± 0.7, 19.2 ± 0.7
C=C(C)C(=N)C(=C)N → CC1=C([NH-])C(=[NH2+])CC1: 35.6 ± 0.6, 7.3 ± 0.6